Easiest calculated reactions found for O=C(F)Cc1ccncc1, by partner (gas phase, no zero-point energy; reactants and products apart; ±0.9 kcal/mol)

| partner | products | barrier (kcal/mol) | reaction energy (kcal/mol) |
|---|---|---|---|
| formonitrile oxide | O=C(F)Cc1cc[n+](/C=N\[O-])cc1 | 19.1 | 0.8 |
| hydrogen chloride | F.O=C(Cl)Cc1ccncc1 | 28.8 | 2.8 |
| methyl vinyl ether | CO[C@@H]1C[C@@H]2C=C(CC(=O)F)[C@H]1C=N2 | 29.6 | -5.4 |
| 1,3-butadiene | O=C(F)CC1=CC2CC=CCN2C=C1 | 35.0 | -8.0 |
| hydrogen fluoride | OC(F)(F)Cc1ccncc1 | 37.2 | -6.9 |
| hydrogen sulfide | F.O=C(S)Cc1ccncc1 | 37.8 | -0.2 |